Easiest computed reactions found for FCc1ccco1, by partner (gas phase, no zero-point energy; relative to the pair in contact; products in contact; from a machine-learned potential, ±0.6 kcal/mol)

barrier and reaction energy in kcal/mol
protonated formaldehyde → C=C1C=CC=[O+]1.C=O.F   2.0   -9.8
hydronium → C=C1C=CC=[O+]1.F.O   5.1   -10.7
methoxide → CO.FCc1[c-]cco1   5.2   +3.7
methoxymethyl cation → C=C1C=CC=[O+]1.COCF   6.8   -8.2
methaniminium → NCC1C=CC(CF)=[O+]1   7.1   +1.8